[1,4] hydrogen shift, calculated (electronic energies, gas phase; closed-shell steps only)

barrier, reaction energy in kJ/mol
C=CC1C=CN1C#COCC>>C=CC1=[N+](/[C-]=C/OCC)C=C1  252 ± 3  +91 ± 9
O=C=C1CCCN1>>[O-]/C=C1\CCC=[NH+]1  258 ± 2  +24 ± 2
OC1=C=NCCC1=S>>[O-]C1=C=NCCC1=[SH+]  76 ± 9  +53 ± 9
NN=C=C=C(F)F>>N=N[C]C=C(F)F  231 ± 2  -23 ± 2
CO/C(N)=C1\CO1>>COC(=N)[C-]1C[OH+]1  149 ± 2  +142 ± 2
CC#CN(O)COCCC>>CC=C=[N+]([O-])COCCC  242 ± 3  +18 ± 3
CC(C)(C)C(C=S)NN>>CC(C)(C)C(C=[SH+])[N-]N  220 ± 9  +184 ± 9
C/C=C\C/C(S)=C1\CC(C)=N1>>C/C=C\C/C([S-])=C1\CC(C)=[NH+]1  113 ± 3  +75 ± 3
CN1CC=C(Br)C(=O)C1=S>>C=[N+]1CCC(Br)=C([O-])C1=S  299 ± 3  +185 ± 9
COC1=C=CCC(=O)C1>>C=[O+][C-]1C=CCC(=O)C1  122 ± 2  +13 ± 8
C=C(O)C(=O)SC>>C=C([O-])C(=O)[SH+]C  211 ± 2  +204 ± 2
CB1C(=O)N(O)C1=O>>CB1C(=O)[N+]([O-])=C1O  64 ± 2  +3 ± 3